Computed reactions, easiest found (gas phase, electronic energies; products apart; closed-shell steps only; from a machine-learned potential, ±0.6 kcal/mol)

product, barrier, reaction energy (kcal/mol)

COC(C)C1=COCC1
C/C=C1\CCOC1.C=O	49	15
C/C=C(\C=O)C(C)OC	67	-2
COC(C)C1=C[OH+]C[CH-]1	84	76

C#CCCC(N)O
C#CCCC=O.N	40	11
C#CCCC=N.O	55	13
C=C1CCC(N)O1	61	-28

NC(O)(C=O)CCC(=O)O
[NH3+]C([O-])(C=O)CCC(=O)O	34	18
N.O=CC(=O)CCC(=O)O	39	11
N=C(C=O)CCC(=O)O.O	59	12
NC(=O)CCC(=O)O.[C-]#[O+].[H][H]	63	9

N=C1CC/C1=N/C(F)=C=O
O=C1NC2=C(CC2)N=C1F	19	-49
N=C1CCC1=[N+]=C=C([O-])F	34	-4

COCC(N)(O)C[SiH3]
C=C(N)COC.O[SiH3]	33	-3
COCC(=O)C[SiH3].N	40	9
C=C(O)COC.N[SiH3]	50	9
COCC(=N)C[SiH3].O	55	13
CO/C=C(\N)C[SiH3].O	56	16
COC/C(N)=C/[SiH3].O	59	14

CN1CC(F)=CSN1
C=C(F)C=S.CN=N	31	18
CN/C=C(/F)[CH-][S+]=N	64	-1
CN1NSC=C1CF	99	-2

C=C(/C=C(/C)O)C(=O)/N=C\C
C/C=N\C(=O)/C(C)=C/C(C)=O	29	-4

C#CC(C)(C)C=C=O
C#COC=C=C(C)C	59	39
C#CC(=C)C.C#CO	72	53
CC1=CC1(C)C=C=O	77	14
C#CC(C)(C)C#CO	93	32